Easiest reactions found, calculated (electronic energies, gas phase; reactants and products apart; closed-shell steps only)

{"reactant": "O=C=C=C(Cl)NC1C=C1", "reactions_kj_mol": [{"product": "Cl.O=C=C=C=NC1C=C1", "barrier": 142, "reaction_energy": 54, "error": 3, "type": "loss of hydrogen chloride"}, {"product": "N=C(Cl)C(=C=O)C1C=C1", "barrier": 171, "reaction_energy": -58, "error": 3, "type": "[3,3] sigmatropic shift"}, {"product": "O=C=C/C(Cl)=N/C1C=C1", "barrier": 177, "reaction_energy": -46, "error": 3, "type": "[1,3] hydrogen shift"}]}

* * *

{"reactant": "C[C@@H]1[C@@H](C)O[C@@H]1CCl", "reactions_kj_mol": [{"product": "C[C@H]1[C@@H](Cl)CO[C@@H]1C", "barrier": 222, "reaction_energy": -67, "error": 2}, {"product": "C/C=C/C.O=CCCl", "barrier": 251, "reaction_energy": 47, "error": 2, "type": "retro-[2+2] cycloaddition"}, {"product": "C=C[C@@H](C)[C@H](O)CCl", "barrier": 271, "reaction_energy": -15, "error": 2}, {"product": "C/C=C\\CCl.CC=O", "barrier": 272, "reaction_energy": 39, "error": 2, "type": "retro-[2+2] cycloaddition"}, {"product": "C[C@@H](O)[C@@H](C)/C=C\\Cl", "barrier": 289, "reaction_energy": -22, "error": 2}, {"product": "C/C=C(\\C)C(O)CCl", "barrier": 392, "reaction_energy": -30, "error": 2}]}

* * *

{"reactant": "CC(C)(CC[SiH3])CCCN", "reactions_kj_mol": [{"product": "C=CCC(C)(C)CC[SiH3].N", "barrier": 307, "reaction_energy": 46, "error": 3, "type": "loss of ammonia"}, {"product": "C=C(C)CC[SiH3].CCCN", "barrier": 378, "reaction_energy": 83, "error": 9}, {"product": "C[SiH2]CC(C)(C)CCCN", "barrier": 475, "reaction_energy": -48, "error": 9}]}

* * *

{"reactant": "CC1=C(O)C(S)=NC1", "reactions_kj_mol": [{"product": "CC1=C(O)C(=S)NC1", "barrier": 126, "reaction_energy": -73, "error": 2, "type": "[1,3] hydrogen shift"}, {"product": "CC1C=NC(S)=C1O", "barrier": 143, "reaction_energy": 24, "error": 2, "type": "[1,5] hydrogen shift"}, {"product": "Cc1c[nH]c(S)c1O", "barrier": 155, "reaction_energy": -38, "error": 2, "type": "[1,5] hydrogen shift"}, {"product": "CC1CN=C(S)C1=O", "barrier": 290, "reaction_energy": -32, "error": 3}]}

* * *

{"reactant": "C[C@@H](N)[C@](CN)(CCl)CNN", "reactions_kj_mol": [{"product": "CC=N.NCC(CCl)CNN", "barrier": 432, "reaction_energy": 88, "error": 3}]}

* * *

{"reactant": "CN1NC=C1Cl.N=C1C(=N)C1Br", "reactions_kj_mol": [{"product": "CN1N[C@@H]2NC3=C(N[C@@]21Cl)[C@H]3Br", "barrier": 94, "reaction_energy": -151, "error": 4, "type": "[4+2] cycloaddition"}]}

* * *

{"reactant": "CCP(C(=S)Br)C(C)C", "reactions_kj_mol": [{"product": "C=C.CC(C)/P=C(/S)Br", "barrier": 196, "reaction_energy": 151, "error": 3, "type": "loss of ethylene"}, {"product": "C=CC.CC/P=C(/S)Br", "barrier": 196, "reaction_energy": 142, "error": 3, "type": "loss of propene"}, {"product": "C=CC.CC/P=C(\\S)Br", "barrier": 197, "reaction_energy": 143, "error": 3, "type": "loss of propene"}, {"product": "CCP1SC1(Br)C(C)C", "barrier": 250, "reaction_energy": -55, "error": 9}]}

* * *

{"reactant": "C1NNO1.NCCN=S", "reactions_kj_mol": [{"product": "[NH-]OCN/[S+]=N/CCN", "barrier": 144, "reaction_energy": -56, "error": 9}, {"product": "NCCN1CONNS1", "barrier": 178, "reaction_energy": -227, "error": 9}]}

* * *

{"reactant": "C=C1C(=C)C1C.CN(C)/N=C/N", "reactions_kj_mol": [{"product": "C=C=C(C)C=C.CN(C)NC=N", "barrier": 242, "reaction_energy": -62, "error": 4}]}

* * *

{"reactant": "C#CC(=C=N)SNC(C)N=C", "reactions_kj_mol": [{"product": "C#CC(=S)C#N.C=NC(C)N", "barrier": 112, "reaction_energy": -18, "error": 3}, {"product": "C#CC(=S)C=N.C=NC(C)=N", "barrier": 152, "reaction_energy": -9, "error": 3}, {"product": "C#CC(=C=N)S/N=C/C.C=N", "barrier": 221, "reaction_energy": 76, "error": 3}, {"product": "C=C=C(C#N)SNC(C)N=C", "barrier": 234, "reaction_energy": -99, "error": 3, "type": "[1,5] hydrogen shift"}]}

* * *

{"reactant": "C=C1NC1C#N.CC(=O)C(=O)Cl", "reactions_kj_mol": [{"product": "C=C1C(C#N)N1C(=O)C(C)=O.Cl", "barrier": 28, "reaction_energy": -31, "error": 4}, {"product": "C[C@@](O)(CC1=N[C@H]1C#N)C(=O)Cl", "barrier": 65, "reaction_energy": -106, "error": 4, "type": "addition"}, {"product": "C=C1[C@@H](C#N)N1[C@](C)(O)C(=O)Cl", "barrier": 138, "reaction_energy": -69, "error": 4, "type": "addition"}, {"product": "CC(O)(CC1=C(C#N)N1)C(=O)Cl", "barrier": 193, "reaction_energy": 26, "error": 4, "type": "addition"}, {"product": "CC(=O)C(O)(Cl)CC1=C(C#N)N1", "barrier": 205, "reaction_energy": 39, "error": 4, "type": "addition"}]}

* * *

{"reactant": "CN/C=C/C=C/C(C)C", "reactions_kj_mol": [{"product": "C/N=C/C/C=C/C(C)C", "barrier": 276, "reaction_energy": 7, "error": 3, "type": "[1,3] hydrogen shift"}, {"product": "CC(C)C/C=C/C1CN1", "barrier": 423, "reaction_energy": 55, "error": 3}]}